S=C=NCc1ccco1 with 12 partners: lowest computed barriers found (gas phase, no zero-point energy; relative to separate molecules; machine-learned potential, ±0.8 kcal/mol)

barrier and reaction energy in kcal/mol
phosphaethene → S=C=NC[C@@]12C=C[C@@H](O1)PC2   9   -22
formonitrile oxide → S=C=NCC1=C[C@@H]2ON=C[C@@H]2O1   15   -30
vinyl alcohol → O=CC/C(S)=N\Cc1ccco1   22   -10
hydrogen chloride → S=C(Cl)NCc1ccco1   25   -10
ammonia → N/C(S)=N\Cc1ccco1   33   -5
silane → [SiH3]N(C=S)Cc1ccco1   36   -33
pyridine → S=C=NC[C@@]12OC=C[C@@H]1[C@H]1C=C[C@@H]2N=C1   36   7
hydrogen fluoride → FC(=S)NCc1ccco1   38   -9
methanol → CO/C(S)=N\Cc1ccco1   38   -2
water → O/C(S)=N\Cc1ccco1   39   -2
hydroxylamine → NO/C(S)=N\Cc1ccco1   40   2
hydrogen cyanide → N=CC(=S)/N=C\c1ccco1   43   2